Calculated start, saddle point and product (electronic energies, gas phase; from a machine-learned potential, ±0.6 kcal/mol)

CCC(Cl)=C=C=C(C)Cl → C/C=C(\Cl)C#CC(C)Cl ([1,5] hydrogen shift)

Start (Å)
C -0.800 3.169 -0.477
C 0.017 2.047 -1.112
C -0.612 0.700 -0.928
Cl -2.160 0.480 -1.688
C -0.087 -0.297 -0.243
C 0.455 -1.228 0.417
C 1.000 -2.213 1.103
C 0.404 -3.563 1.315
Cl 2.553 -1.965 1.845
H -1.795 3.220 -0.914
H -0.905 3.007 0.595
H -0.309 4.127 -0.633
H 0.130 2.228 -2.182
H 1.013 2.006 -0.674
H -0.560 -3.627 0.820
H 1.067 -4.331 0.917
H 0.276 -3.753 2.381

Saddle point (Å), 63 kcal/mol above the start
C -0.526 2.399 -0.211
C -0.143 1.058 -0.773
C -1.077 0.220 -1.422
Cl -2.760 0.595 -1.414
C -0.659 -1.087 -1.614
C 0.147 -1.648 -0.838
C 0.812 -1.319 0.343
C 0.584 -2.035 1.641
Cl 2.510 -0.842 0.134
H -0.671 3.130 -1.007
H -1.450 2.342 0.360
H 0.264 2.765 0.441
H 0.862 0.998 -1.184
H 0.217 0.061 0.186
H -0.473 -2.275 1.743
H 1.165 -2.955 1.685
H 0.889 -1.399 2.469

Product (Å), -7 kcal/mol from the start
C -1.108 3.120 -1.918
C -0.367 2.112 -1.110
C -0.861 0.971 -0.615
Cl -2.520 0.507 -0.871
C -0.102 0.042 0.146
C 0.528 -0.758 0.797
C 1.250 -1.747 1.580
C 0.564 -3.101 1.576
Cl 2.925 -1.918 0.934
H -0.806 3.063 -2.964
H -2.182 2.963 -1.866
H -0.876 4.126 -1.571
H 0.680 2.296 -0.899
H 1.382 -1.386 2.596
H -0.435 -3.000 1.997
H 0.481 -3.475 0.557
H 1.133 -3.809 2.172

Bond lengths, start to saddle to product (Å; atoms in order): C2–H14 1.09, 1.43, 5.39; C7–H14 4.58, 1.51, 1.09


CON1CC=CC2C=C21 → CON1[C]C=CC=CC1 (ring opening)

Start (Å)
C -0.494 2.566 1.246
O 0.458 1.563 0.937
N -0.254 0.381 0.550
C 0.510 -0.774 1.087
C 0.615 -1.986 0.186
C 0.130 -2.094 -1.057
C -0.637 -0.943 -1.602
C 0.022 0.364 -2.059
C -0.325 0.260 -0.813
H 0.085 3.438 1.539
H -1.103 2.808 0.374
H -1.139 2.247 2.065
H 0.068 -1.057 2.043
H 1.521 -0.410 1.289
H 1.169 -2.804 0.629
H 0.259 -3.013 -1.615
H -1.661 -1.149 -1.906
H 0.543 0.878 -2.842

Saddle point (Å), 19 kcal/mol above the start
C -0.881 2.308 1.447
O 0.339 1.626 1.221
N 0.046 0.442 0.438
C 0.911 -0.627 0.950
C 0.643 -1.902 0.218
C 0.020 -2.004 -0.968
C -0.465 -0.922 -1.812
C 0.250 0.281 -2.126
C 0.103 0.658 -0.870
H -0.620 3.189 2.029
H -1.332 2.614 0.503
H -1.579 1.682 2.003
H 0.706 -0.745 2.012
H 1.953 -0.307 0.841
H 0.958 -2.807 0.720
H -0.217 -3.002 -1.322
H -1.475 -1.048 -2.197
H 0.406 0.834 -3.038

Product (Å), -25 kcal/mol from the start
C -0.803 2.285 1.556
O 0.228 1.304 1.562
N 0.362 0.671 0.310
C 1.271 -0.484 0.460
C 0.442 -1.718 0.455
C -0.267 -2.045 -0.645
C -0.329 -1.226 -1.832
C -0.210 0.135 -1.865
C -0.305 1.010 -0.723
H -0.798 2.662 2.574
H -0.587 3.075 0.842
H -1.763 1.838 1.307
H 1.843 -0.349 1.371
H 1.927 -0.452 -0.411
H 0.407 -2.337 1.340
H -0.806 -2.985 -0.658
H -0.569 -1.731 -2.760
H -0.278 0.619 -2.830

Changing bonds at start, saddle and product (Å; atoms numbered as listed): C7–C9 1.47, 1.93, 2.50